Computed reactions and their energies (electronic energies, gas phase; products apart; machine-learned potential, ±0.5 kcal/mol)

reactant: CC(C)(C)[C@]1(C)C[C@H](Cl)O1
product: CC(C)(C)C1(C)C=CO1.Cl
reaction energy: 26 kcal/mol

reactant: CC(C)(C)[C@]1(C)C[C@H](Cl)O1
product: C=C(C)C(C)(C)C.O=CCl
reaction energy: 8 kcal/mol

reactant: CC(C)(C)[C@]1(C)C[C@H](Cl)O1
product: C=CCl.CC(=O)C(C)(C)C
reaction energy: 9 kcal/mol

reactant: CC(C)(C)[C@]1(C)C[C@H](Cl)O1
product: CC(C)(C)C(C)(O)/C=C/Cl
reaction energy: -1 kcal/mol

reactant: CC[C@]1(Cl)N[C@@H]1C
product: CCC1=NC1C.Cl
reaction energy: 23 kcal/mol

reactant: CC[C@]1(Cl)N[C@@H]1C
product: C[CH-]/[NH+]=C(/Cl)CC
reaction energy: 26 kcal/mol

reactant: CC[C@]1(Cl)N[C@@H]1C
product: CCC(=N)C(C)Cl
reaction energy: -15 kcal/mol

reactant: CC[C@]1(Cl)N[C@@H]1C
product: CC/N=C(\Cl)CC
reaction energy: -15 kcal/mol

reactant: CC[C@]1(Cl)N[C@@H]1C
product: C=CC(N)(Cl)CC
reaction energy: -12 kcal/mol

reactant: CC[C@]1(Cl)N[C@@H]1C
product: C/C=C(/Cl)C(C)N
reaction energy: -7 kcal/mol